Isomers, calculated energies in kcal/mol (gas phase, no zero-point energy; best shapes found; from a machine-learned potential, ±0.6 kcal/mol)

| isomer | energy |
|---|---|
| C=C1C(=C=O)CC[SiH]1C | 0.0 |
| C[C@@]12C[Si@@H]1CCC2=C=O | 22.2 |
| C=C[SiH](C)C(C)=C=C=O | 29.1 |

| isomer | energy |
|---|---|
| C=CC(=O)/C(N)=C/CC | 0.0 |
| C=CC(=O)C(=N)CCC | 1.8 |
| CC[C@@H]1[C@@H]2CC(=O)[C@]12N | 14.4 |
| C=C/C(O)=C(/N)C1CC1 | 19.2 |
| C=CC1=C(N)C(CC)O1 | 27.9 |

| isomer | energy |
|---|---|
| C=C(C#CC)C(=O)CBr | 0.0 |
| C=C=C=C(C)C(=O)CBr | 7.2 |
| C=C=C=C(C)/C(O)=C\Br | 20.9 |

| isomer | energy |
|---|---|
| C/C(CO)=C(N)\C(Cl)=C\Cl | 0.0 |
| CC1(CO)N/C1=C(/Cl)CCl | 17.5 |
| C[C@@]12CO[C@](Cl)(CCl)[C-]1[NH2+]2 | 37.9 |